Lowest calculated barriers found (gas phase, electronic energies; products apart; closed-shell steps only)

reaction, barrier, reaction energy (kcal/mol)
CC[C@@]1(C)C[C@H](C)N1C>>C=CC.CC/C(C)=N\C  67.4 ± 2.1  14.7 ± 0.6
CC[C@@]1(C)C[C@H](C)N1C>>C=CCC(C)(CC)NC  92.1 ± 0.6  1.7 ± 0.6
CC[C@@]1(C)C[C@H](C)N1C>>C/C=C(\C)N(C)C(C)C  99.8 ± 0.6  -0.2 ± 0.6